Calculated relative energies of isomers, kJ/mol (gas phase, electronic energies; best shapes found; ±2 kJ/mol)

C#C/C=C\C(=C)N=C  0
C=NC1=CC=C=CC1  34
C=NC1C=CC#CC1  106
C=NC12C=CC1=CC2  161
C1=CC2=NCC1=CC2  319

C=NC([SiH3])=C=CCO  0
C/N=C(/[SiH3])C#CCO  5
CNC([SiH3])=C=C=CO  18
C/N=C1/[SiH2]/C1=C/CO  61
OCC1=C=C([SiH3])NC1  67
CNC(=[SiH2])C#CCO  73